[1,3] hydrogen shift, calculated barrier and reaction energy (gas phase, no zero-point energy; closed-shell steps only; from a machine-learned potential, ±3 kJ/mol)

(barrier, reaction energy; kJ/mol)
CC1=NN(S)SNC1>>CC1=[NH+]N([S-])SNC1  137  +90
COC(=O)NC(=S)NC(C)=O>>COC(=O)N/C(S)=N\C(C)=O  137  +39
N#CNC(=S)NC(N)=O>>N#CN/C(S)=N\C(N)=O  143  +36
NC(=S)NC1CO1>>N/C(S)=N\C1CO1  152  +49
COc1ccc(NC(N)=S)cc1>>COc1ccc(NC(=N)S)cc1  165  +62
CC(C)(C)NC(=S)NCC#N>>CC(C)(C)[NH2+]/C([S-])=N/CC#N  166  +76
CC(C)NC(=S)N[Si](C)(C)C>>CC(C)N/C(S)=N\[Si](C)(C)C  178  +78
O=C(O)NC(=S)NC1CO1>>O=C(O)N/C(S)=N\C1CO1  181  +62
NC(=S)NC(F)(F)F>>[NH3+]/C([S-])=N/C(F)(F)F  198  +111
NC(=S)NCC(=O)O>>N=C([S-])[NH2+]CC(=O)O  203  +119
OCNC(=S)Nc1cccs1>>OC/N=C(\[S-])[NH2+]c1cccs1  220  +146
C=CC(=C=CNC)SC>>C=C/C(=C/C=N/C)SC  220  -74
C[C@@H]1CC(=O)C[C@H]1Br>>C[C@@H]1CC(O)=C[C@H]1Br  316  +41
CC1=C(N)C(=S)C1F>>CC1=C(N)C(S)=C1F  360  +180
CS(=O)NC(=S)Nc1ccncc1>>CS(=O)NC(=S)/N=C1\C=CN=CC1  364  +130